Computed reactions, easiest found (gas phase, no zero-point energy; reactants and products apart)

reaction, barrier, reaction energy (kcal/mol)
CO[C@@H]1C=CN2C[C@H]12 >> CO[C@@H]1[C@@H]2C=NC[C@@H]21  44.7 ± 2.1  -11.2 ± 0.6
CO[C@@H]1C=CN2C[C@H]12 >> COC1=CCN=CC1  52.1 ± 0.6  -25.6 ± 0.6
CO[C@@H]1C=CN2C[C@H]12 >> COCC1C=CC=N1  53.3 ± 0.6  -22.4 ± 0.6
CO[C@@H]1C=CN2C[C@H]12 >> COC1C=CN=CC1  58.3 ± 0.6  -20.2 ± 0.6
CO[C@@H]1C=CN2C[C@H]12 >> C1=CC2CN2C1.C=O  58.5 ± 0.6  11.0 ± 0.6
CO[C@@H]1C=CN2C[C@H]12 >> C=C1N=CCC1OC  68.2 ± 2.1  -21.6 ± 0.6
C/C(N)=N/[SiH3].OC=C1CC1 >> C[C@@](N)(N=[SiH2])[C@H](O)C1CC1  41.8 ± 0.7  -3.4 ± 0.7
C/C(N)=N/[SiH3].OC=C1CC1 >> C/C(=N/[SiH3])NC1(CO)CC1  60.6 ± 0.7  -26.3 ± 0.7
C/C(N)=N/[SiH3].OC=C1CC1 >> C=C(N)N[SiH3].OC=C1CC1  73.2 ± 0.7  8.0 ± 0.7
CCC#CCN=C=O >> C=C=C(CC)OC#N  45.7 ± 0.6  26.2 ± 0.6
CCC#CCN=C=O >> C=C=C=CC.N=C=O  71.6 ± 0.6  23.1 ± 0.6
CCC#CCN=C=O >> C=C=C(CC)N=C=O  71.8 ± 0.6  -1.4 ± 0.6
CCC#CCN=C=O >> CCC1=CC=NC1=O  74.5 ± 0.6  -18.3 ± 0.6
CCC#CCN=C=O >> C=C=C(C)CN=C=O  86.1 ± 2.1  -1.7 ± 0.6